Calculated reactions (gas phase, no zero-point energy; closed-shell steps only; machine-learned potential, ±0.3 kcal/mol)

Start: C[SiH3]
  C=[SiH2].[H][H]   barrier 94.8 kcal/mol  (loss of hydrogen)